Computed reactions, easiest found (gas phase, electronic energies; products apart; ±0.6 kcal/mol)

Reactions of CCCC(Cl)(Br)CC
  Br.CC/C=C(\Cl)CC   barrier 46.7 kcal/mol; reaction energy 17.8 kcal/mol
  Br.C/C=C(\Cl)CCC   barrier 46.8 kcal/mol; reaction energy 17.2 kcal/mol
  CC/C=C(\Br)CC.Cl   barrier 52.5 kcal/mol; reaction energy 16.4 kcal/mol
  C/C=C(/Br)CCC.Cl   barrier 53.3 kcal/mol; reaction energy 17.5 kcal/mol


Reactions of C=CBCN(C)C
  CN(C)CB1CC1   barrier 52.4 kcal/mol; reaction energy 12.1 kcal/mol


Reactions of N=C=C1C=CCC1=S
  N#CC1=C(S)CC=C1   barrier 16.6 kcal/mol; reaction energy -21.0 kcal/mol
  C1=Cc2cnsc2C1   barrier 51.4 kcal/mol; reaction energy -26.2 kcal/mol
  S=C1CC=CC12C=N2   barrier 57.8 kcal/mol; reaction energy 21.3 kcal/mol